Easiest reactions found, calculated (electronic energies, gas phase; products apart; closed-shell steps only; from a machine-learned potential)

# C[C@@]1(O)C[C@@H](N)OC(=O)[C@@H]1F

| product | barrier (kcal/mol) | reaction energy (kcal/mol) | kind |
|---|---|---|---|
| C[C@@](O)(/C=C/N)[C@@H](F)C(=O)O | 42.9 ± 0.8 | 11.0 ± 0.8 |  |
| C[C@@](O)(CC(N)=O)[C@@H](F)C=O | 61.0 ± 0.8 | 1.1 ± 0.8 |  |
| CC1=C[C@@H](N)OC(=O)[C@@H]1F.O | 76.4 ± 0.8 | 17.7 ± 0.8 | loss of water |

# C=C(O)/C=C/O

| product | barrier (kcal/mol) | reaction energy (kcal/mol) | kind |
|---|---|---|---|
| OC1=CC(O)C1 | 39.0 ± 0.3 | 11.7 ± 0.2 | ring closure (ring of 4) |
| CC(=O)/C=C/O | 54.1 ± 0.2 | -12.0 ± 0.3 | [1,3] hydrogen shift |
| C=C(O)CC=O | 61.9 ± 0.2 | -4.5 ± 0.3 | [1,3] hydrogen shift |
| O=C1CC(O)C1 | 71.7 ± 0.2 | -1.5 ± 0.2 |  |
| C/C(O)=C\C=O | 77.5 ± 0.3 | -11.2 ± 0.3 | [1,5] hydrogen shift |

# NCCC1=COCC=C1

| product | barrier (kcal/mol) | reaction energy (kcal/mol) | kind |
|---|---|---|---|
| C=C/C=C(\C=O)CCN | 25.2 ± 0.6 | 1.2 ± 0.6 | ring opening |
| NCCC1=CC=COC1 | 48.3 ± 0.6 | -1.0 ± 0.6 | [1,5] hydrogen shift |
| C=C1C=CCOC1.C=N | 53.8 ± 0.6 | 25.4 ± 0.6 |  |
| NCC[C@@H]1[C@H]2C=CO[C@H]21 | 55.6 ± 0.7 | 12.4 ± 0.6 |  |
| C1=C[C@@H]2CCN[C@H]2OC1 | 64.2 ± 0.6 | -3.0 ± 0.6 |  |
| C=CC1=COCC=C1.N | 67.8 ± 0.7 | 11.6 ± 0.6 | loss of ammonia |

# C=C(CN(C)N)C(C)O

| product | barrier (kcal/mol) | reaction energy (kcal/mol) | kind |
|---|---|---|---|
| C=NCC(=C)C(C)O.N | 77.3 ± 0.6 | -4.8 ± 0.6 | loss of ammonia |
| C=CCN(C)N.CC=O | 93.3 ± 0.6 | 19.3 ± 0.6 | loss of acetaldehyde |
| C.C=C(C=O)CN(C)N | 94.4 ± 0.7 | 12.0 ± 0.6 | loss of methane |

# N=C1CBCOC1

| product | barrier (kcal/mol) | reaction energy (kcal/mol) | kind |
|---|---|---|---|
| NC12C[O+]=C[BH-]1C2 | 53.3 ± 0.5 | 16.6 ± 0.5 |  |
| C1OCC23C[B-]12[NH2+]3 | 53.4 ± 0.5 | 26.1 ± 0.5 |  |
| B=CC(=N)COC | 57.0 ± 0.5 | 44.6 ± 0.5 |  |
| NC1=CBCOC1 | 58.0 ± 0.5 | -10.1 ± 0.5 | [1,3] hydrogen shift |
| CC(=N)CBC=O | 75.6 ± 0.5 | 4.2 ± 0.5 |  |
| CBCOCC#N | 89.7 ± 0.5 | 3.2 ± 0.5 |  |
| COCBCC#N | 101.9 ± 0.5 | 1.3 ± 0.5 |  |

# NOC1(O)SCCC1=O

| product | barrier (kcal/mol) | reaction energy (kcal/mol) | kind |
|---|---|---|---|
| NOC(=O)C(=O)CCS | 42.3 ± 0.7 | -1.0 ± 0.6 |  |
| NO.O=C1CCSC1=O | 43.8 ± 0.6 | 9.2 ± 0.6 |  |
| NO[C@@]12O[C@]1(O)CCS2 | 45.1 ± 0.6 | 17.9 ± 0.6 |  |
| N=O.OC1=C(O)SCC1 | 46.0 ± 0.6 | 44.3 ± 0.7 |  |

# CNC(C)/C(C)=C(/C)C=O

| product | barrier (kcal/mol) | reaction energy (kcal/mol) | kind |
|---|---|---|---|
| CN/C(C)=C(C)/C(C)=C\O | 30.6 ± 0.7 | 1.7 ± 0.7 | [1,5] hydrogen shift |
| CC1=C(C)[C@@H](O)N(C)[C@@H]1C | 56.0 ± 0.7 | -11.9 ± 0.7 |  |
| CN[C@@H]1C[C@@]1(C)/C(C)=C\O | 60.2 ± 0.7 | 14.3 ± 0.7 |  |

# C=CC(O)N(C)OC(=O)O

| product | barrier (kcal/mol) | reaction energy (kcal/mol) | kind |
|---|---|---|---|
| C=CC(O)N=C.O=C(O)O | 37.8 ± 0.7 | -19.5 ± 0.7 |  |
| C=C/C(O)=N\C.O=C(O)O | 40.4 ± 0.7 | -35.0 ± 0.7 |  |
| C=CN(C)C=O.O=C(O)O | 40.8 ± 0.7 | -44.2 ± 0.7 |  |
| C=C/C(O)=N/C.O=C(O)O | 41.3 ± 0.7 | -34.3 ± 0.7 |  |
| C=CC=O.CNOC(=O)O | 43.7 ± 0.7 | 12.2 ± 0.7 |  |
| C=CC1OC(=O)ON1C.O | 57.1 ± 0.7 | 6.6 ± 0.7 | loss of water |

# CCOC(C)SCCOCS

| product | barrier (kcal/mol) | reaction energy (kcal/mol) | kind |
|---|---|---|---|
| C=S.CCOC(C)SCCO | 40.6 ± 0.8 | 21.4 ± 0.8 |  |

# C=C([O-])Oc1ccccc1

| product | barrier (kcal/mol) | reaction energy (kcal/mol) | kind |
|---|---|---|---|
| O=C([O-])Cc1ccccc1 | 33.0 ± 0.4 | -30.6 ± 0.4 | [1,3] shift of a group |
| CC(=O)Oc1[c-]cccc1 | 34.8 ± 0.4 | 22.4 ± 0.4 | [1,5] hydrogen shift |
| O=C1CC2C=C[CH-]C=C2O1 | 35.3 ± 0.4 | 19.6 ± 0.5 | ring closure (ring of 5) |
| O=C1CC2C=C[CH-]C(=C2)O1 | 76.0 ± 0.5 | 67.2 ± 0.5 | ring closure (ring of 6) |

# CC[C@@H](Cl)C(=O)[C@@]1(C)CN1

| product | barrier (kcal/mol) | reaction energy (kcal/mol) | kind |
|---|---|---|---|
| C=[NH+]/C(C)=C(\[O-])C(Cl)CC | 45.7 ± 0.7 | 4.0 ± 0.7 | ring opening |

# C=CC(=S)C(C)(C)C(=C)O

| product | barrier (kcal/mol) | reaction energy (kcal/mol) | kind |
|---|---|---|---|
| CC1(C)C(=[OH+])CCC=C1[S-] | 37.1 ± 0.8 | 16.0 ± 0.7 | ring closure (ring of 6) |
| CC1CC(=O)C(C)(C)C1=S | 40.9 ± 0.7 | -31.4 ± 0.7 |  |
| C=C=C(S)C(C)(C)C(C)=O | 62.7 ± 0.8 | 3.3 ± 0.7 |  |
| C=C1C(=S)C(C)(C)C1(C)O | 63.0 ± 0.8 | -1.5 ± 0.7 |  |
| C=C=O.C=CC(=S)C(C)C | 88.3 ± 0.7 | 14.8 ± 0.7 | loss of ketene |